Computed reactions and their energies (gas phase, electronic energies; reactants and products apart; ±3 kJ/mol)

Start: CBC.FCCCl
1. CB(C)C(Cl)CF.[H][H]; reaction energy 6 kJ/mol
2. C.CBC(Cl)CF; reaction energy -14 kJ/mol
3. C.CBC(F)CCl; reaction energy -5 kJ/mol
Start: CBC.COCCl
1. CB(C)Cl.COC; reaction energy -148 kJ/mol
2. COC(Cl)B(C)C.[H][H]; reaction energy -1 kJ/mol
3. C.CBCOCCl; reaction energy -6 kJ/mol
Start: CBC.CC(=O)CCl
1. CB(C)OC(C)CCl; reaction energy -229 kJ/mol
2. CBOC(C)(C)CCl; reaction energy -191 kJ/mol
3. CB(C)C(Cl)C(C)=O.[H][H]; reaction energy -1 kJ/mol
4. C.CBC(Cl)C(C)=O; reaction energy -13 kJ/mol
5. C.CBCC(=O)CCl; reaction energy -19 kJ/mol
6. CB(C)Cl.CC(C)=O; reaction energy -179 kJ/mol
Start: CBC.ClCCc1ccccc1
1. CB(C)[C@H]1C=C[C@H](CCCl)C=C1; reaction energy 16 kJ/mol
2. CB(C)C1C=CCC(CCCl)=C1; reaction energy 3 kJ/mol
3. CB(C)C1C=CCC=C1CCCl; reaction energy 4 kJ/mol
4. CBC[C@H]1C=C[C@H](CCCl)C=C1; reaction energy 63 kJ/mol
Start: CBC.Fc1ccc(CCl)cc1
1. CB(C)C1(F)C=CC(CCl)=CC1; reaction energy 5 kJ/mol
2. CB(C)[C@]1(CCl)C=C[C@@H](F)C=C1; reaction energy 3 kJ/mol
3. CB(C)Cl.Cc1ccc(F)cc1; reaction energy -170 kJ/mol
4. CBCC1C=C(F)CC=C1CCl; reaction energy 43 kJ/mol
5. CBC[C@]1(F)C=C[C@@H](CCl)C=C1; reaction energy 44 kJ/mol
Start: CBC.ClCCCl
1. CB(C)C(Cl)CCl.[H][H]; reaction energy 3 kJ/mol
2. C.CBC(Cl)CCl; reaction energy -14 kJ/mol
3. CB(C)Cl.CCCl; reaction energy -170 kJ/mol
Start: CBC.ClCc1ccccc1
1. CB(C)C1C=CCC=C1CCl; reaction energy -7 kJ/mol
2. CB(C)Cl.Cc1ccccc1; reaction energy -170 kJ/mol
3. CB(C)C1C=CCC(CCl)=C1; reaction energy -2 kJ/mol
4. CB(C)[C@H]1C=C[C@H](CCl)C=C1; reaction energy 7 kJ/mol
5. CB(C)C1(CCl)C=CCC=C1; reaction energy 5 kJ/mol
Start: CBC.CS(=O)(=O)CCl
1. CB(C)O[SH](C)(=O)CCl; reaction energy 74 kJ/mol
2. C.CBCS(=O)(=O)CCl; reaction energy -14 kJ/mol
3. C.CB(C)OS(=O)CCl; reaction energy -168 kJ/mol
4. CBCS(C)(=O)(O)CCl; reaction energy 242 kJ/mol